Isomers, calculated energies in kcal/mol (electronic energies, gas phase; best shapes found)

N#C/C=C\C#N < [C-]#[N+]/C=C\C#N < N#CN1C2=CC21
0.0, 21.6 ± 0.4, 95.6 ± 0.4

CC(=N)N(C)C=O < C/N=C(\C)NC=O < C/N=C(C)/N=C/O < CC1=NC(O)N1C < CN1C=NC1(C)O < C=C1NC(O)N1C
0.0, 2.4 ± 0.5, 14.2 ± 0.5, 27.6 ± 0.5, 30.4 ± 0.5, 31.8 ± 0.5

O=NOCO/C=C/c1ccccc1 < O=CCO/[N+]([O-])=C/c1ccccc1 < O=[N+]([O-])[C@@H](c1ccccc1)[C@H]1CO1 < [O-]/[N+](O)=C(/c1ccccc1)C1CO1 < O=[N+]([O-])OC/C=C\c1ccccc1 < O=NO[C@H]1C=CC=C/C1=C\[C@H]1CO1
0.0, 4.7 ± 0.9, 8.9 ± 0.9, 19.2 ± 0.9, 21.1 ± 0.9, 39.6 ± 0.9

N=C1OC(O)OCS1 < O=COCC1(O)NS1 < O=COC1(CO)NS1 < O[C@@H]1OC[C@@]2(NS2)O1 < N=S=C1COC(O)O1
0.0, 11.5 ± 0.6, 16.5 ± 0.6, 18.9 ± 0.6, 36.1 ± 0.6

CC[C@@]1(S)C[C@H](C)CC1=O < C=CCC(=O)C(C)(S)CC < CC[C@@](C)(S)[C@@H]1C=CCO1 < C=CC[C@@]1(O)S[C@@]1(C)CC < C=CC[C@@]1(O)S[C@]1(C)CC
0.0, 19.7 ± 0.7, 23.8 ± 0.7, 25.4 ± 0.7, 25.5 ± 0.7

C[C@@H]1CN([SiH3])[C@@H](N)S1 < C[C@@H]1CN([SiH3])[C@H](N)S1 < C/C=C/N([SiH3])C(N)S < CC/C=[N+](/[SiH3])C(N)[S-]
0.0, 1.2 ± 0.6, 15.7 ± 0.6, 30.3 ± 0.6